Isomers by computed energy, kcal/mol (electronic energies, gas phase; best shapes found)

isomer,energy
CNC(=O)N(C)SNC=N,0.0
CNC(O)(CNC=N)N=S,40.3 ± 2.1
CNC1(O)CN1SNC=N,44.0 ± 0.7
C[NH2+]C1([O-])CN1SNC=N,70.3 ± 0.7

isomer,energy
C=C(C)C(C=O)SC,0.0
C=C(C)/C(=C\O)SC,2.8 ± 0.6
C=C1COCC1SC,5.3 ± 0.6
C=C(C)/C(C[O-])=[S+]/C,58.0 ± 0.6

isomer,energy
CC(=O)c1ccccn1,0.0
O=CCc1ccccn1,7.9 ± 0.6
c1ccc(C2CO2)nc1,29.4 ± 0.6
C1=CC2C=NC1=COC2,91.6 ± 0.6

isomer,energy
FC(F)c1ccccn1,0.0
F/C=C1\C=CC(F)C=N1,35.0 ± 0.6
F/C=C1/C=CC(F)C=N1,37.2 ± 0.6